Addition, calculated barrier and reaction energy (gas phase, no zero-point energy; relative to separate molecules; closed-shell steps only; from a machine-learned potential)

(barrier, reaction energy; kcal/mol)
- C=CC1C=C1N.O=C1[C@]23C=C[C@]12O3 → C=C[C@H]1C(=N)[C@@H]1[C@@]1(O)[C@@]23C=C[C@]21O3: 10 ± 1, -29 ± 1
- C=C=C1OS1.C=N/C=C\SC → C=C(C[N-]/C=C\SC)C1=[S+]O1: 17 ± 1, -4 ± 2
- CC(=O)OC(=O)C[SiH3].O=P(O)(O)O → CC(=O)OC(=O)C[SiH2]O[PH](O)(O)O: 19 ± 1, -11 ± 1
- Br.CC(=O)OC(=O)C[N+](=O)[O-] → CC(=O)OC(O)(Br)C[N+](=O)[O-]: 24 ± 1, -7 ± 1
- C=CCCF.C=CO → CC(O)C/C=C/CF: 38 ± 1, -24 ± 1
- CC(=O)NCF.c1c[nH]cn1 → CC(O)(NCF)n1ccnc1: 45 ± 1, -1 ± 1
- C1=CCC=C1.CC(=O)OCC(=O)OC(C)=O → CC(=O)OC(=O)COC(=O)CC1C=CCC1: 52 ± 1, -18 ± 1
- C#N.O=CCF → C=NC(=O)CF: 64 ± 1, -12 ± 1
- C=COC.CCF → COC(C)CCF: 70 ± 2, -22 ± 1
- C=P.FCC(F)(F)F → CPC(F)C(F)(F)F: 74 ± 1, -27 ± 1